Calculated reaction path (gas phase, electronic energies; ±0.3 kcal/mol)

CCC(O)COC=O → CC[C@H]1CO[C@H](O)O1

18
reactant, positions in Å
C -2.16 -1.35 -0.03
C -0.74 -1.03 -0.49
C 0.05 -0.30 0.58
O -0.66 0.88 0.91
C 1.48 -0.00 0.14
O 1.52 0.89 -0.99
C 1.58 2.19 -0.70
O 1.56 2.67 0.40
H -2.70 -0.44 0.20
H -2.14 -1.96 0.88
H -2.70 -1.89 -0.79
H -0.21 -1.95 -0.73
H -0.77 -0.42 -1.39
H 0.14 -0.94 1.46
H -0.04 1.53 1.27
H 1.96 -0.92 -0.20
H 2.05 0.43 0.95
H 1.64 2.77 -1.62

18
transition state, 45.0 kcal/mol above the reactant
C -2.11 -1.16 -0.10
C -0.65 -1.09 -0.50
C 0.19 -0.28 0.47
O -0.29 1.07 0.50
C 1.66 -0.16 0.05
O 1.63 0.91 -0.90
C 0.96 1.95 -0.35
O 1.34 2.50 0.76
H -2.54 -0.16 -0.04
H -2.22 -1.63 0.87
H -2.69 -1.73 -0.82
H -0.22 -2.10 -0.56
H -0.54 -0.65 -1.50
H 0.11 -0.69 1.48
H 0.41 1.78 1.19
H 2.03 -1.04 -0.46
H 2.30 0.10 0.89
H 0.48 2.54 -1.13

18
product, 5.5 kcal/mol relative to the reactant
C -2.11 -1.23 -0.20
C -0.63 -1.21 -0.56
C 0.18 -0.33 0.37
O -0.31 1.02 0.30
C 1.65 -0.19 -0.04
O 1.66 1.04 -0.77
C 0.75 1.84 -0.12
O 1.38 2.42 0.99
H -2.52 -0.23 -0.23
H -2.26 -1.63 0.81
H -2.67 -1.85 -0.89
H -0.22 -2.22 -0.51
H -0.49 -0.84 -1.58
H 0.09 -0.68 1.40
H 0.70 2.76 1.57
H 1.98 -0.98 -0.71
H 2.31 -0.12 0.82
H 0.37 2.59 -0.80

Bond lengths, start to saddle to product (Å; atoms in order): O4–H15 0.96, 1.21, 2.37; O4–C7 3.04, 1.74, 1.40; O8–H15 2.15, 1.26, 0.96